Computed activation energies (electronic energies, gas phase; machine-learned potential)

Start: C[C@]1(F)C=C1C[C@]1(N)CO1
- C[C@]1(F)C=C1C[C@@H](N)C=O: barrier 38 ± 1 kcal/mol
- CC1(F)C=C1/C=C(\N)CO: barrier 40 ± 1 kcal/mol
- CC1(F)C=C1CC(=N)CO: barrier 59 ± 1 kcal/mol
- C=C1CC1(C)F.N=C1CO1: barrier 69 ± 1 kcal/mol
- C[C@]1(F)C=C1C[C@]1(N)[CH-][OH+]1: barrier 71 ± 1 kcal/mol  ([1,2] hydrogen shift)

Start: C[SiH2][C@H](F)[C@H]1O[C@@H]1C
- C[SiH2]OC(C)/C=C\F: barrier 36 ± 1 kcal/mol
- C[C@H]1O[C@@H]1C[Si@@H](C)F: barrier 44 ± 1 kcal/mol
- C[SiH2]/C(F)=C\C(C)O: barrier 59 ± 1 kcal/mol
- C=C[C@H](O)[C@@H](F)[SiH2]C: barrier 62 ± 1 kcal/mol
- C[SiH2]C(F)CC(C)=O: barrier 63 ± 2 kcal/mol
- C/[SiH]=C/[C@H]1O[C@@H]1C.F: barrier 73 ± 1 kcal/mol  (loss of hydrogen fluoride)

Start: FSN1B(S)CCC1Cl
- F[B-]1(S)CCC(Cl)[N+]1=S: barrier 40 ± 1 kcal/mol  ([1,3] shift of a group)
- Cl.FSN1C=CCB1S: barrier 49 ± 1 kcal/mol  (loss of hydrogen chloride)
- CCC(Cl)N(B=S)SF: barrier 58 ± 1 kcal/mol
- FS[N+]1=C(Cl)CC[BH-]1S: barrier 77 ± 1 kcal/mol  (hydrogen shift)